Computed activation energies (electronic energies, gas phase; closed-shell steps only)

**COC(=O)/C=C(\O)CS**

| product | barrier (kcal/mol) | kind |
|---|---|---|
| COC(=O)CC1(O)CS1 | 45 ± 1 |  |
| CO/C(O)=C/C1(O)CS1 | 49 ± 1 |  |
| C=O.O=C=CC(O)CS | 82 ± 1 | loss of formaldehyde |
| C=S.COC(=O)/C=C\O | 92 ± 1 |  |
| COC(=O)C=C=O.CS | 100 ± 1 | loss of methanethiol |

**CC(C)C/C(O)=C\C(N)=O**

| product | barrier (kcal/mol) | kind |
|---|---|---|
| CC(C)/C=C(O)\C=C(\N)O | 38 ± 1 | [1,5] hydrogen shift |
| CC(C)C/C(O)=C\C(=N)O | 44 ± 1 | [1,3] hydrogen shift |
| C=C(O)CC(N)=O.C=CC | 61 ± 1 | loss of propene |
| CC(C)CC(=O)C=C=O.N | 72 ± 1 | loss of ammonia |
| CC(C)CC#CC(N)=O.O | 82 ± 1 | loss of water |

**OB(O)C/C(O)=C/S**

| product | barrier (kcal/mol) | kind |
|---|---|---|
| C=C(O)C(S)B(O)O | 46 ± 1 | [1,3] shift of a group |
| C=C=CS.OB(O)O | 58 ± 1 |  |
| O=C(CS)CB(O)O | 66 ± 1 | [1,3] hydrogen shift |
| O=C(C=S)CB(O)O.[H][H] | 66 ± 1 | loss of hydrogen |

**C=C(O)CC(C)C**

| product | barrier (kcal/mol) | kind |
|---|---|---|
| CC(=O)CC(C)C | 57 ± 1 | [1,3] hydrogen shift |
| C=C(C)O.C=CC | 61 ± 1 | loss of propene |
| C#CCC(C)C.O | 84 ± 1 | loss of water |
| C=C=CC(C)C.O | 87 ± 1 | loss of water |
| C=C=O.CC(C)C | 92 ± 1 | loss of ketene |
| CC(C)C/C=C\O | 129 ± 1 |  |

**OCC/C(O)=C/c1cccs1**

| product | barrier (kcal/mol) | kind |
|---|---|---|
| O=C(/C=C1\CC=CS1)CCO | 31 ± 1 | [1,5] hydrogen shift |
| C=C(O)Cc1cccs1.C=O | 48 ± 1 | loss of formaldehyde |
| CCO.O=C=Cc1cccs1 | 92 ± 1 | loss of ethanol |
| C/C(O)=C/c1cccs1.C=O | 98 ± 1 | loss of formaldehyde |

**COC/C(O)=C/C(=O)OC**

| product | barrier (kcal/mol) | kind |
|---|---|---|
| CO.COCC(=O)C=C=O | 32 ± 1 | loss of methanol |
| C=C(O)CC(=O)OC.C=O | 59 ± 1 | loss of formaldehyde |
| COC(=O)CC1(O)COC1 | 94 ± 1 |  |
| C.COC(=O)/C=C(\O)C=O | 97 ± 2 | loss of methane |
| COC.COC(=O)C=C=O | 110 ± 1 |  |
| C=O.COC/C(O)=C/[C]O | 111 ± 1 | loss of formaldehyde |

**CC(C)/C=C(\O)Cc1ccccc1**

| product | barrier (kcal/mol) | kind |
|---|---|---|
| CC(C)C=C=O.Cc1ccccc1 | 92 ± 1 |  |

**C/C=C(/O)CCC**

| product | barrier (kcal/mol) | kind |
|---|---|---|
| CCCC(=O)CC | 58 ± 1 | [1,3] hydrogen shift |
| C=C.C=C(O)CC | 60 ± 1 | loss of ethylene |
| CC=C=O.CCC | 91 ± 1 |  |

**CC#CC/C(O)=C/C(C)C**

| product | barrier (kcal/mol) | kind |
|---|---|---|
| C=C=CC.CC(C)C=C=O | 51 ± 1 |  |
| CC1=CC1/C(O)=C/C(C)C | 78 ± 1 |  |
| CC#CC.CC(C)C=C=O | 93 ± 1 |  |

**Cc1ccc(/C=C(\O)CS(C)=O)cc1**

| product | barrier (kcal/mol) | kind |
|---|---|---|
| [CH2-][S+](O)C/C(O)=C/c1ccc(C)cc1 | 53 ± 1 | [1,3] hydrogen shift |
| Cc1ccc(C=C=O)cc1.[CH2-][S+](C)O | 58 ± 1 |  |
| Cc1ccc(C/C(O)=C/S(C)=O)cc1 | 73 ± 1 | [1,3] hydrogen shift |

**COC/C(O)=C/Oc1ccccc1**

| product | barrier (kcal/mol) | kind |
|---|---|---|
| COCC(=O)[C@@H]1O[C@@]12C=CC=CC2 | 52 ± 1 |  |
| COCC(=O)COc1ccccc1 | 76 ± 1 |  |

**COC/C(O)=C/S**

| product | barrier (kcal/mol) | kind |
|---|---|---|
| COCC(=O)CS | 41 ± 1 |  |
| C=C(O)CS.C=O | 55 ± 1 | loss of formaldehyde |
| COCC(O)[C]S | 69 ± 1 | [1,2] hydrogen shift |
| COCC(=O)C=S.[H][H] | 75 ± 1 | loss of hydrogen |
| COCC(O)C=S | 78 ± 1 |  |
| COC=C=CS.O | 92 ± 1 | loss of water |
| COC.O=C=CS | 106 ± 1 |  |